Isomers by computed energy, kcal/mol (electronic energies, gas phase; best shapes found; ±0.6 kcal/mol)

isomer,energy
O=C(Cl)C1=CSCC1,0
CC1SC=C1C(=O)Cl,17
C=C/C(=C\S)C(=O)Cl,20
C/C=C(\C=S)C(=O)Cl,21
CC(Cl)C(=C=O)C=S,24
CC1OC(Cl)=C1C=S,44

isomer,energy
CC(=O)C1=CC(Cl)=NC1,0
CC(=O)C1=CN=C(Cl)C1,0
CC(=O)C1=CC(Cl)N=C1,6
CC(=O)C12C=C(Cl)N1C2,56

isomer,energy
CCC1COC=N1,0
OCC1CCC=N1,1
C1C[C@@H]2N[C@H]1CO2,3
C=C/N=C(\C)CO,15

isomer,energy
C[C@@]1(Cl)O[C@@H](S)CCP1,0
C/C(Cl)=P/CCC(O)S,12
CC(O)(Cl)PCCC=S,14
C=C(Cl)PCCC(O)S,16